Easiest reactions found, calculated (gas phase, electronic energies; reactants and products apart; machine-learned potential)

Reactant: C=C(C)/C=C/[N+](=O)[O-].[N-]=[N+]=N
Product: CC1(/C=C/[N+](=O)[O-])CNN=N1
Barrier: 21.3 ± 0.8 kcal/mol
Reaction energy: -19.4 ± 0.8 kcal/mol

---

Reactant: Br.C#C/C=C/[N+](=O)[O-]
Product: C#CC(Br)/C=[N+](/[O-])O
Barrier: 13.4 ± 0.6 kcal/mol
Reaction energy: -2.4 ± 0.6 kcal/mol

Reactant: Br.C#C/C=C/[N+](=O)[O-]
Product: C#CC(Br)C[N+](=O)[O-]
Barrier: 39.8 ± 2.1 kcal/mol
Reaction energy: -16.2 ± 0.6 kcal/mol

Reactant: Br.C#C/C=C/[N+](=O)[O-]
Product: C#CCC(Br)[N+](=O)[O-]
Barrier: 49.2 ± 0.7 kcal/mol
Reaction energy: -15.2 ± 0.6 kcal/mol

---

Reactant: Br.O=[N+]([O-])/C=C/C(F)(F)F
Product: [O-][N+](O)(Br)/C=C/C(F)(F)F
Barrier: 26.0 ± 0.7 kcal/mol
Reaction energy: 21.4 ± 0.7 kcal/mol

Reactant: Br.O=[N+]([O-])/C=C/C(F)(F)F
Product: [O-]/[N+](O)=C\C(Br)C(F)(F)F
Barrier: 31.0 ± 0.7 kcal/mol
Reaction energy: -9.7 ± 0.7 kcal/mol

Reactant: Br.O=[N+]([O-])/C=C/C(F)(F)F
Product: FC(F)(F)/C=C/Br.O=NO
Barrier: 43.5 ± 0.7 kcal/mol
Reaction energy: -4.2 ± 0.7 kcal/mol

Reactant: Br.O=[N+]([O-])/C=C/C(F)(F)F
Product: O=[N+]([O-])CC(Br)C(F)(F)F
Barrier: 46.5 ± 0.7 kcal/mol
Reaction energy: -20.9 ± 0.7 kcal/mol